Retro-[2+2] cycloaddition: 6 computed examples (electronic energies, gas phase; products apart; closed-shell steps only; machine-learned potential)

barrier, reaction energy in kcal/mol
CO[C@@H]1NO[C@H]1C>>CC=O.COC=N  38.8 ± 2.1  -41.6 ± 0.5
C=C(C(C)C)C1NCO1>>C=C(C=N)C(C)C.C=O  43.1 ± 0.7  -0.9 ± 0.6
CC(O)(O)C1(C=O)CCO1>>C=C.CC(O)(O)C(=O)C=O  61.2 ± 0.4  13.0 ± 0.4
N#CC[C@@H]1CS[C@]1(F)N=C=S>>C=CCC#N.FC(=S)N=C=S  68.1 ± 2.1  24.1 ± 0.8
O=C1NCC1(O)N=S>>C=C(O)N=S.N=C=O  31.6 ± 2.1  -1.3 ± 2.1
C[C@@H]1ON(C)[C@H]1C>>C/C=N\C.CC=O  42.2 ± 2.1  -24.3 ± 0.5